Calculated reaction energies (gas phase, no zero-point energy; products apart; closed-shell steps only; ±3 kJ/mol)

reactant: N=CC(N)(O)F
product: F.N=CC(N)=O
reaction energy: -18 kJ/mol

reactant: N=CC(N)(O)F
product: N.N=CC(=O)F
reaction energy: 33 kJ/mol

reactant: N=CC(N)(O)F
product: F.N=CC(=N)O
reaction energy: 26 kJ/mol

reactant: N=CC(N)(O)F
product: N=CC(=N)F.O
reaction energy: 70 kJ/mol

reactant: N=CC(N)(O)F
product: N[C@H]1N[C@@]1(O)F
reaction energy: 88 kJ/mol

---

reactant: C=C(C(C)=O)C(S)C=S
product: C=C1C(S)=CSC1(C)O
reaction energy: -51 kJ/mol

reactant: C=C(C(C)=O)C(S)C=S
product: CC1=C2CS[C@H](O1)[C@H]2S
reaction energy: 136 kJ/mol

reactant: C=C(C(C)=O)C(S)C=S
product: CC1=C2CS[C@H](O1)[C@@H]2S
reaction energy: 135 kJ/mol

reactant: C=C(C(C)=O)C(S)C=S
product: C=C1O[C@H](S)[C@@H](S)C1=C
reaction energy: 12 kJ/mol

reactant: C=C(C(C)=O)C(S)C=S
product: CC(=O)C1=C(S)CSC1
reaction energy: -96 kJ/mol

reactant: C=C(C(C)=O)C(S)C=S
product: CC(=O)[C@]1(C)S[C@@H]1C=S
reaction energy: -18 kJ/mol

reactant: C=C(C(C)=O)C(S)C=S
product: C=CC(C)=O.S=CC=S
reaction energy: 98 kJ/mol

---

reactant: CN(/C=C/C1=CCC1)N=C=O
product: C/N=C\C(OC#N)C1=CCC1
reaction energy: 13 kJ/mol

reactant: CN(/C=C/C1=CCC1)N=C=O
product: C=N/C=C/C1=CCC1.N#CO
reaction energy: 37 kJ/mol

reactant: CN(/C=C/C1=CCC1)N=C=O
product: CN1[C@H]2C=C3CC[C@H]3C(=O)N21
reaction energy: -12 kJ/mol

reactant: CN(/C=C/C1=CCC1)N=C=O
product: C=CC(=C)/C=C/N(C)N=C=O
reaction energy: -18 kJ/mol

---

reactant: C=C=C(C)C(N)(N)C(C)C
product: C=C=C(C)C(=N)C(C)C.N
reaction energy: 28 kJ/mol

reactant: C=C=C(C)C(N)(N)C(C)C
product: C=C=CC.CC(C)C(=N)N
reaction energy: 39 kJ/mol

reactant: C=C=C(C)C(N)(N)C(C)C
product: C=C=C(C)C(=N)N.CCC
reaction energy: 22 kJ/mol

reactant: C=C=C(C)C(N)(N)C(C)C
product: CC1=CCC(C)(C)C1(N)N
reaction energy: -135 kJ/mol

reactant: C=C=C(C)C(N)(N)C(C)C
product: CC1=CCNC1(N)C(C)C
reaction energy: -107 kJ/mol

---

reactant: C/C=C/ONCC
product: CC=N.CCC=O
reaction energy: -133 kJ/mol

---

reactant: C[C@H]1S[C@@](S)(C#N)C1=O
product: CC(S)C(=O)C(=S)C#N
reaction energy: 22 kJ/mol

reactant: C[C@H]1S[C@@](S)(C#N)C1=O
product: CC=C=O.N#CC(=S)S
reaction energy: 112 kJ/mol

reactant: C[C@H]1S[C@@](S)(C#N)C1=O
product: C[C@H]1S[C@]2(SC2=N)C1=O
reaction energy: 60 kJ/mol

reactant: C[C@H]1S[C@@](S)(C#N)C1=O
product: N#CC1(S)SCCC1=O
reaction energy: -42 kJ/mol

---

reactant: NCCCC#CCP
product: C=C=C(P)CCCN
reaction energy: 4 kJ/mol

reactant: NCCCC#CCP
product: C=CCC#CCP.N
reaction energy: 64 kJ/mol

reactant: NCCCC#CCP
product: PC/C=C1/CCCN1
reaction energy: -120 kJ/mol

reactant: NCCCC#CCP
product: PCC1=CCCCN1
reaction energy: -135 kJ/mol

reactant: NCCCC#CCP
product: C=N.CCC#CCP
reaction energy: 90 kJ/mol

---

reactant: CC(=O)/[NH+]=C\O
product: C/C(O)=[NH+]/C=O
reaction energy: -6 kJ/mol

reactant: CC(=O)/[NH+]=C\O
product: CC1=[NH+]C(O)O1
reaction energy: 90 kJ/mol

reactant: CC(=O)/[NH+]=C\O
product: CC(=[OH+])/N=C/O
reaction energy: 49 kJ/mol

reactant: CC(=O)/[NH+]=C\O
product: C=C(O)/[NH+]=C\O
reaction energy: 64 kJ/mol

---

reactant: C=C[C@H](C)C1=CC(=C)[C@@H]1C
product: C=C=C/C(=C\C)C(C)C=C
reaction energy: 22 kJ/mol

reactant: C=C[C@H](C)C1=CC(=C)[C@@H]1C
product: C[C@H]1C2=C[C@@]13[C@@H](C)[C@@H]3CC2
reaction energy: 261 kJ/mol

---

reactant: CCC1OCSC(C)=C1C
product: C=O.CC/C=C(/C)C(C)=S
reaction energy: 125 kJ/mol

reactant: CCC1OCSC(C)=C1C
product: CC/C(OC)=C(\C)C(C)=S
reaction energy: 71 kJ/mol

---

reactant: C[C@H](N)[C@@H]1SC=C1CO
product: CC(N)/C=C(/C=S)CO
reaction energy: 8 kJ/mol

reactant: C[C@H](N)[C@@H]1SC=C1CO
product: CC=N.OCC1=CSC1
reaction energy: 105 kJ/mol

reactant: C[C@H](N)[C@@H]1SC=C1CO
product: C[C@@H]1N[C@@]2(CO)CS[C@@H]12
reaction energy: 34 kJ/mol

reactant: C[C@H](N)[C@@H]1SC=C1CO
product: C=CC1SC=C1CO.N
reaction energy: 92 kJ/mol

reactant: C[C@H](N)[C@@H]1SC=C1CO
product: C=O.C[C@H](N)[C@H]1C=CS1
reaction energy: 106 kJ/mol

---

reactant: CC#CC(CF)OC
product: C=O.CC=C=CCF
reaction energy: 46 kJ/mol

reactant: CC#CC(CF)OC
product: C=C=C=CCF.CO
reaction energy: 113 kJ/mol

reactant: CC#CC(CF)OC
product: COC1=C(C)C1CF
reaction energy: 65 kJ/mol

reactant: CC#CC(CF)OC
product: C.CC#CC(=O)CF
reaction energy: -7 kJ/mol